Isomers, calculated energies in kcal/mol (gas phase, no zero-point energy; best shapes found; ±0.7 kcal/mol)

| isomer | energy |
|---|---|
| CC(=O)C(=O)/N=C/C(C)(C)S | 0.0 |
| CC(=O)/C(O)=N/C(C)C(C)=S | 6.3 |
| CC(=O)/C(O)=N/CCC(C)=S | 8.1 |
| CC(=O)/C(O)=N/[C@@H]1C[C@@]1(C)S | 16.4 |

| isomer | energy |
|---|---|
| C=CNSC(C#N)(C=C)OC | 0.0 |
| C=CC(=S)/C(CC=N)=N/OC | 16.6 |
| C=CC(=S)/C(CC=N)=N\OC | 19.6 |
| CON=C=C1SN=CCC1C | 25.2 |
| C=CNSC(=C=NOC)C=C | 50.2 |

| isomer | energy |
|---|---|
| CC1=CCCC[SiH]1N | 0.0 |
| C[C@@]12CCCC[Si@@H]1N2 | 30.5 |
| C/C=C/CCC[Si-]=[NH2+] | 35.3 |
| CC#CCCC[SiH2]N | 38.0 |
| C/C=C\CCC[SiH]=N | 45.0 |
| CC/C=C\C(C)=[SiH]\N | 46.6 |

| isomer | energy |
|---|---|
| C[C@@H]1CO[C@@H](C)[C@H](CS)N1 | 0.0 |
| CC/C(CS)=N/C(C)CO | 7.3 |
| C/C=C(\CS)NC(C)CO | 11.9 |